Loss of acetaldehyde, calculated reaction energy and barrier (gas phase, electronic energies; products apart; closed-shell steps only; from a machine-learned potential)

(reaction energy, barrier; kcal/mol)
C#CCC(C)(CCl)OC=C | C#C/C=C(/C)CCl.CC=O | 1.7 ± 0.7 | 45.5 ± 0.7
C=C(CC)C(O)C(C)=O | C=C(C=O)CC.CC=O | 17.6 ± 0.4 | 100.6 ± 0.4
C=CC(=C)N(N)C(C)O | C=CC(=C)NN.CC=O | 12.1 ± 0.6 | 45.0 ± 0.6
CCOC(C)C(=O)CCl | C/C=C(/O)CCl.CC=O | 14.2 ± 0.6 | 58.0 ± 0.6
C=CC(=C)N(N)C(C)O | C=C/C(C)=N/N.CC=O | 1.5 ± 0.6 | 38.6 ± 0.6
CC1=CCCN1CCO | CC1=CCCN1.CC=O | 9.0 ± 0.6 | 74.0 ± 0.7
C#CCC(C)(CCl)OC=C | C#CC/C(C)=C\Cl.CC=O | 5.5 ± 0.7 | 47.5 ± 0.7
CC[C@H](CO)[C@H](C)O | CC=O.CCCCO | 15.3 ± 0.3 | 91.6 ± 0.4
CC(=O)C/C=C\CS | C=C/C=C/S.CC=O | 23.9 ± 0.6 | 62.2 ± 0.6
CC(=O)N/C=C\CS | CC=O.N=C/C=C\S | 37.5 ± 0.6 | 83.0 ± 0.6
CNC(C=O)C(C)=O | C/N=C\C=O.CC=O | 28.1 ± 0.6 | 87.4 ± 0.6
C=CN1CC(=N)OC1C | CC=O.N=C1CC=NC1 | 13.2 ± 0.6 | 77.8 ± 0.6